Easiest computed reactions found for CSCC=O, by partner (gas phase, no zero-point energy; reactants and products apart; closed-shell steps only; machine-learned potential, ±0.6 kcal/mol)

dimethylamine: CSCC(O)N(C)C, barrier 22 kcal/mol, ΔE -15 kcal/mol
phosphaethene: CPO/C=C/SC, barrier 24 kcal/mol, ΔE -26 kcal/mol
methylamine: CNC(O)CSC, barrier 24 kcal/mol, ΔE -15 kcal/mol
methyl azide: C/N=N/N=S(/C)CC=O, barrier 25 kcal/mol, ΔE +21 kcal/mol
hydrazine: CSCC(O)NN, barrier 27 kcal/mol, ΔE -15 kcal/mol
hydroxylamine: CSCC(O)NO, barrier 31 kcal/mol, ΔE -15 kcal/mol
N,N-dimethylvinylamine: CS/C=C\OC(C)N(C)C, barrier 32 kcal/mol, ΔE -8 kcal/mol
methyl vinyl ether: COC(C)O/C=C\SC, barrier 37 kcal/mol, ΔE -12 kcal/mol
isoprene: C=C(C)C(C)O/C=C\SC, barrier 38 kcal/mol, ΔE -5 kcal/mol
pyridine: CSC[C@@H]1O[C@@H]2C=C[C@H]1N=C2, barrier 39 kcal/mol, ΔE +17 kcal/mol
trimethylamine: CN(C)CC=O.CSC, barrier 83 kcal/mol, ΔE +1 kcal/mol